[1,3] shift of a group, calculated barrier and reaction energy (gas phase, electronic energies; closed-shell steps only)

barrier, reaction energy in kcal/mol
CC(C)(C)N=C=[OH+] → CC(=[OH+])N=C(C)C: 60.2 ± 0.5, -24.3 ± 0.5
C/C=C1/C(N)CN1O → C[C@H](O)C1=NC[C@H]1N: 46.4 ± 0.6, -35.5 ± 0.6
C[SiH](C)C(=S)OCN → C[SiH](C)C(=O)SCN: 30.6 ± 0.6, -6.0 ± 0.6
C=C(C)[C@H](Cl)C[C@@H](C)O → C/C(=C/CC(C)O)CCl: 51.7 ± 2.1, +0.3 ± 0.6
FC1(Cl)C=CCOC1 → FC1C=C(Cl)COC1: 63.2 ± 0.6, +1.1 ± 0.6
CC(C)C#CC(N)(O)O → CC(C)C(O)=C=C(N)O: 62.5 ± 0.6, -0.2 ± 0.6